[2,3] sigmatropic shift, calculated barrier and reaction energy (gas phase, electronic energies; closed-shell steps only; machine-learned potential, ±0.03 eV)

(barrier, reaction energy; eV)
CNON(C)/C(Cl)=C\SC → C/N=C(/Cl)C(SC)[NH+](C)[O-]: 0.52, -0.84
C/C=C(/CC)C(C)SN → C/C=C(\CC)C(C)[NH2+][S-]: 1.45, 0.67
CCCC1=C[C@@H]2C[C@H]1SN2 → CCCC1=CCC2C1[NH+]2[S-]: 1.48, 1.19
C#C[C@@]1(F)C[C@@H]1NCF → FC[NH+]1C=C=C(F)C[CH-]1: 2.59, 2.41